Computed reactions, easiest found (gas phase, electronic energies; reactants and products apart; ±0.8 kcal/mol)

# CN1N=C1N.N#CC1=CC1Br

| product | barrier (kcal/mol) | reaction energy (kcal/mol) | kind |
|---|---|---|---|
| C/N=C(/N)N1[C@H]2[C@H](Br)[C@]21C#N | 16 | -55 |  |
| C/N=C/C(C#N)=C/Br.N#CN | 36 | -82 |  |
| CN1C(=N)N1C(=N)C1=CC1Br | 36 | -14 | addition |